Hydrogen transfer between molecules, calculated (gas phase, no zero-point energy; relative to separate molecules; closed-shell steps only)

(barrier; eV)
COC(=S)CBr.COCC(=O)O>>C/[O+]=C/C(=O)O.COC([S-])CBr  2.30 ± 0.09
O=[N+]([O-])CBr.[CH2-][S+](C)C>>C[S+](C)C.[O-][N+]([O-])=CBr  0.19 ± 0.03
CC1=NOCS1.CCC1=C(C=O)OO1>>CCC1OO/C1=C/[O-].Cc1noc[s+]1  1.82 ± 0.10
O=C/C=C/O.[CH2-][S+](C)C>>C[S+](C)C.O=C/C=C\[O-]  -0.25 ± 0.03
O=C/C=N\CO.S=c1cc(Cl)[nH]o1>>O=C/C=[NH+]\CO.[S-]c1cc(Cl)no1  -0.14 ± 0.04